Computed reactions and their energies (gas phase, no zero-point energy; products apart; closed-shell steps only)

C=C(Cl)/C(S)=C\C
1. C=C/C(S)=C(\C)Cl; ΔE = -3.1 ± 0.5 kcal/mol  ([1,5] hydrogen shift)
2. CC1CC(Cl)=C1S; ΔE = 1.6 ± 0.5 kcal/mol  (ring closure (ring of 4))
3. C/C(Cl)=C1\SC1C; ΔE = 0.4 ± 0.5 kcal/mol
4. C=C(Cl)C(=S)CC; ΔE = -2.8 ± 0.5 kcal/mol  ([1,3] hydrogen shift)
5. C=C=C(S)C=C.Cl; ΔE = 28.9 ± 0.5 kcal/mol  (loss of hydrogen chloride)
6. C#C/C(S)=C\C.Cl; ΔE = 28.5 ± 0.5 kcal/mol  (loss of hydrogen chloride)
7. C=C=C(S)C(C)Cl; ΔE = 10.8 ± 0.5 kcal/mol  ([1,3] shift of a group)

---

C1CSON1
1. O=[NH+]CC[S-]; ΔE = 29.6 ± 2.0 kcal/mol  (ring opening)

---

CC/C(Br)=C(\Cl)C(C)O
1. Br.CC=C=C(Cl)C(C)O; ΔE = 31.4 ± 0.7 kcal/mol  (loss of hydrogen bromide)
2. C=C/C(Cl)=C(\Br)CC.O; ΔE = 11.8 ± 0.6 kcal/mol  (loss of water)
3. CC[C@@H](Br)[C@@]1(Cl)O[C@@H]1C; ΔE = 7.5 ± 0.6 kcal/mol
4. CC/C(Br)=C/Cl.CC=O; ΔE = 16.0 ± 0.6 kcal/mol  (loss of acetaldehyde)
5. CC/C(Br)=C\Cl.CC=O; ΔE = 15.8 ± 0.6 kcal/mol  (loss of acetaldehyde)
6. C.CC/C(Br)=C(\Cl)C=O; ΔE = 12.8 ± 0.6 kcal/mol  (loss of methane)

---

C=CC(=N)C(O)OC/C=C/C
1. C/C=C/CO.C=CC(=N)C=O; ΔE = 14.4 ± 0.8 kcal/mol
2. C[C@@H]1NC2=CC[C@H]1CO[C@@H]2O; ΔE = 2.4 ± 0.8 kcal/mol
3. C=CC1=C(O)OCCC(C)N1; ΔE = -11.5 ± 0.8 kcal/mol
4. C=C=C1N[C@@H](C)CCO[C@@H]1O; ΔE = 8.6 ± 0.8 kcal/mol
5. C=CC1=N[C@@H](C)CCO[C@@H]1O; ΔE = -9.5 ± 0.8 kcal/mol

---

S=C1C=NN=C1S
1. S=C1N=NC=C1S; ΔE = 4.1 ± 0.5 kcal/mol  ([1,7] hydrogen shift)
2. S=C1C=NNC1=S; ΔE = -15.7 ± 0.5 kcal/mol  ([1,3] hydrogen shift)
3. S=C1C=[N+]=NC1[S-]; ΔE = 40.8 ± 2.1 kcal/mol  ([1,2] hydrogen shift)
4. [N-]=[N+]=CC(=S)[C]S; ΔE = 46.1 ± 0.5 kcal/mol  (ring opening)
5. N#CS.S=C1C=N1; ΔE = 31.2 ± 0.6 kcal/mol

---

FC12C=C1CCO2
1. C=C1C=C1F.C=O; ΔE = 25.9 ± 0.5 kcal/mol  (retro-[4+2] cycloaddition)
2. FC12C=C1OCC2; ΔE = 9.2 ± 0.5 kcal/mol  ([1,3] shift of a group)
3. C1=C2C=C2OC1.F; ΔE = 38.1 ± 0.5 kcal/mol  (loss of hydrogen fluoride)
4. O=CCC1=C(F)C1; ΔE = -7.8 ± 0.5 kcal/mol